[R]C1C=CCOO1: computed barriers against R (gas phase, electronic energies; closed-shell steps only; lowest routes found)

R = dimethylamino: CN(C)C1C=CCOO1 → CN(C)C(=O)/C=C\CO

R,barrier / kcal/mol,reaction energy / kcal/mol
aminomethyl,44.3 ± 2.1,-57.6 ± 0.6
dimethylamino,45.7 ± 2.1,-71.6 ± 0.6
2-thienyl,49.9 ± 0.8,-61.8 ± 0.8
propynyl,51.0 ± 0.4,-59.5 ± 0.4
4-fluorophenyl,52.0 ± 0.9,-60.3 ± 0.9